Lowest calculated barriers found (gas phase, electronic energies; reactants and products apart; closed-shell steps only; from a machine-learned potential)

From CC(C)CC(=N)CO
1. C=C(N)CO.C=CC; reaction energy 29.6 ± 0.6 kcal/mol   Ea = 60.6 ± 0.6 kcal/mol  (loss of propene)
2. CC(C)/C=C(/N)CO; reaction energy 6.7 ± 0.6 kcal/mol   Ea = 70.1 ± 0.6 kcal/mol  ([1,3] hydrogen shift)
3. C=O.CC(C)C.[C-]#[NH+]; reaction energy 48.8 ± 0.6 kcal/mol   Ea = 94.1 ± 0.6 kcal/mol
4. C=O.CC(C)CC=N; reaction energy 25.4 ± 0.6 kcal/mol   Ea = 98.8 ± 0.6 kcal/mol  (loss of formaldehyde)
5. CC(C)CC#N.CO; reaction energy 9.6 ± 0.6 kcal/mol   Ea = 100.0 ± 2.1 kcal/mol  (loss of methanol)
6. CC(C)C.N#CCO; reaction energy 12.8 ± 0.6 kcal/mol   Ea = 103.7 ± 0.6 kcal/mol

From CP(C)CON.CP1C=CON1
1. CP(C)CONC1CP(C)NO1; reaction energy -19.1 ± 0.8 kcal/mol   Ea = 43.5 ± 0.9 kcal/mol  (addition)